Computed reactions and their energies (gas phase, no zero-point energy; reactants and products apart; closed-shell steps only)

{"reactant": "C=C1PCCS1.CC(CO)OCl", "reactions_kcal_mol": [{"product": "C[C@@H](CO[C@]1(C)PCCS1)OCl", "reaction_energy": -14, "error": 1, "type": "addition"}]}

---

{"reactant": "C=C(F)NN.COC(P)SC", "reactions_kcal_mol": [{"product": "CO[C@@H](PC[C@H](F)NN)SC", "reaction_energy": -24, "error": 1, "type": "addition"}]}

---

{"reactant": "CCC/C=C(\\N)C=C=O", "reactions_kcal_mol": [{"product": "CCC/C=C(\\[NH3+])C#C[O-]", "reaction_energy": 44, "error": 1, "type": "[1,3] hydrogen shift"}, {"product": "CCCCC(=N)C=C=O", "reaction_energy": -5, "error": 1, "type": "[1,3] hydrogen shift"}, {"product": "C=C.C=CC(N)C=C=O", "reaction_energy": 35, "error": 1, "type": "loss of ethylene"}, {"product": "NC1=CC(=O)CCCC1", "reaction_energy": -25, "error": 1}, {"product": "CCCC1C(=N)CC1=O", "reaction_energy": 0, "error": 1}, {"product": "C[C@@H]1C[C@H]1/C(N)=C\\C=O", "reaction_energy": 1, "error": 1}]}

---

{"reactant": "C/C(F)=C(/O)Br.COC1CSO1", "reactions_kcal_mol": [{"product": "CO[C@@H]1CS[C@@](O)(Br)[C@](C)(F)O1", "reaction_energy": -60, "error": 1}]}

---

{"reactant": "C[SiH2]C1(C)N=NCNN1", "reactions_kcal_mol": [{"product": "C=N.C[SiH2]C(C)=N.N#N", "reaction_energy": -45, "error": 1}, {"product": "C=C(NNCN=N)[SiH2]C", "reaction_energy": 14, "error": 1}, {"product": "C=N/N=C(/C)[SiH2]C.N=N", "reaction_energy": 20, "error": 1, "type": "retro-[4+2] cycloaddition"}]}

---

{"reactant": "CC1NC=C(O)S1", "reactions_kcal_mol": [{"product": "C/C=[NH+]/C=C(/O)[S-]", "reaction_energy": 5, "error": 1, "type": "ring opening"}, {"product": "C/C=[NH+]\\C=C(\\O)[S-]", "reaction_energy": 3, "error": 1, "type": "ring opening"}, {"product": "C[C@@H]1N[C][C@@H](O)S1", "reaction_energy": 27, "error": 1, "type": "[1,2] hydrogen shift"}, {"product": "CC1NCC(=O)S1", "reaction_energy": -22, "error": 1, "type": "[1,3] hydrogen shift"}, {"product": "CC1=[NH+][CH-]C(O)S1", "reaction_energy": 23, "error": 1, "type": "hydrogen shift"}, {"product": "CC(S)NC=C=O", "reaction_energy": 14, "error": 1}]}

---

{"reactant": "C=C1CC(C=N)CO1", "reactions_kcal_mol": [{"product": "C=C1CNC=CCO1", "reaction_energy": 11, "error": 1, "type": "[3,3] sigmatropic shift"}, {"product": "C[C@@]12C[C@@H](C=N1)CO2", "reaction_energy": -8, "error": 1}, {"product": "C#CCC(C=N)CO", "reaction_energy": 24, "error": 1}, {"product": "C=C=CC(C=N)CO", "reaction_energy": 24, "error": 1}]}

---

{"reactant": "C=C([SiH3])CS", "reactions_kcal_mol": [{"product": "CC1([SiH3])CS1", "reaction_energy": -5, "error": 1}, {"product": "C=C1CS[SiH2]1.[H][H]", "reaction_energy": 10, "error": 1, "type": "loss of hydrogen"}, {"product": "C=C=C.[SiH3]S", "reaction_energy": 18, "error": 1}, {"product": "C/C([SiH3])=C/S", "reaction_energy": -1, "error": 1, "type": "[1,3] hydrogen shift"}]}

---

{"reactant": "O[C@@H]1CC(=S)[C@]1(S)Cl", "reactions_kcal_mol": [{"product": "O=CC/C(S)=C(\\S)Cl", "reaction_energy": -9, "error": 1}, {"product": "C=C(S)C(S)(Cl)C=O", "reaction_energy": -3, "error": 1}, {"product": "C=C(S)[C@@]1(Cl)S[C@@H]1O", "reaction_energy": -2, "error": 1}, {"product": "Cl.OC1CC(=S)C1=S", "reaction_energy": 15, "error": 1, "type": "loss of hydrogen chloride"}, {"product": "O.S=C1C=CC1(S)Cl", "reaction_energy": 16, "error": 1, "type": "loss of water"}, {"product": "OCCC(=S)C(=S)Cl", "reaction_energy": -1, "error": 1}, {"product": "OC(CC=S)C(=S)Cl", "reaction_energy": -5, "error": 1}, {"product": "O=CCC(=S)C(S)Cl", "reaction_energy": -7, "error": 1}]}

---

{"reactant": "CC(=C=NO)OCN", "reactions_kcal_mol": [{"product": "CC(O)(C#N)OCN", "reaction_energy": -63, "error": 1, "type": "[1,3] shift of a group"}, {"product": "C=N.CC(=O)/C=N/O", "reaction_energy": -10, "error": 1}, {"product": "C/C(=C\\[N-]O)OC=[NH2+]", "reaction_energy": 26, "error": 2, "type": "[1,4] hydrogen shift"}, {"product": "C/C(=C/N=O)OCN", "reaction_energy": -6, "error": 1, "type": "[1,3] hydrogen shift"}]}

---

{"reactant": "CC[Si@@H](S)[C@](C)(F)S", "reactions_kcal_mol": [{"product": "CC[SiH](S)C(C)=S.F", "reaction_energy": 10, "error": 1, "type": "loss of hydrogen fluoride"}, {"product": "CC.CC(F)(S)[SiH]=S", "reaction_energy": 28, "error": 1, "type": "loss of ethane"}, {"product": "CC[Si](S)(S)C(C)F", "reaction_energy": -24, "error": 1}, {"product": "CC[Si@@H]([S-])[F+][C@H](C)S", "reaction_energy": 15, "error": 1}, {"product": "CC/[Si](S)=C(/C)S.F", "reaction_energy": 30, "error": 1, "type": "loss of hydrogen fluoride"}, {"product": "C=C(F)[SiH](S)CC.S", "reaction_energy": 22, "error": 1, "type": "loss of hydrogen sulfide"}, {"product": "CC(F)=S.CC[SiH-][SH2+]", "reaction_energy": 79, "error": 1}, {"product": "CC(F)=S.CC[SiH2]S", "reaction_energy": 22, "error": 1}, {"product": "C.CC[SiH](S)C(F)=S", "reaction_energy": 16, "error": 1, "type": "loss of methane"}]}

---

{"reactant": "CCC(C)C(C)(C)/C(C)=N\\N", "reactions_kcal_mol": [{"product": "C=C(NN)C(C)(C)C(C)CC", "reaction_energy": 7, "error": 1, "type": "[1,3] hydrogen shift"}, {"product": "C=CCC.CC(C)=C(C)NN", "reaction_energy": 29, "error": 1}, {"product": "CC#[N+][NH-].CCC(C)C(C)C", "reaction_energy": 40, "error": 1}]}